Retro-[4+2] cycloaddition: 12 computed examples (electronic energies, gas phase; products apart; closed-shell steps only)

reaction energy, barrier in kcal/mol
C[C@@H](NP)C1=NN[C@@H](N)NC1 | C=C(N=N)C(C)NP.N=CN | 32.4 ± 0.8 | 46.4 ± 0.8
CCC1=C=CCSC1C | C#C/C(=C\C)CC.C=S | 24.7 ± 0.6 | 36.9 ± 0.7
C[C@@H]1CCN=N[C@H]1N | C=CC.C=N/N=C\N | 22.6 ± 0.6 | 64.0 ± 0.6
C=C1C(=O)N=COC1=O | C=C=C=O.O=C=NC=O | 47.6 ± 0.7 | 52.0 ± 0.6
CC1=COC[C@@H](C)[C@@H]1Cl | C/C(C=O)=C\Cl.C=CC | 29.2 ± 0.6 | 58.7 ± 0.6
CC1=CC(C)COS1 | C/C=C/C(C)=S.C=O | 17.3 ± 0.6 | 39.8 ± 0.6
C=C1C=COSC1(C)C | C=C=CC=O.CC(C)=S | 27.6 ± 0.7 | 60.1 ± 0.7
CCC1=NCCCN1CF | C=C.C=N/C(CC)=N/CF | 48.1 ± 0.7 | 64.4 ± 0.7
CC1=COC[C@@H](C)[C@H]1C | C/C=C(/C)C=O.C=CC | 26.4 ± 0.4 | 59.1 ± 0.4
ClC1C=NCOC1 | C=N/C=C/Cl.C=O | 35.1 ± 0.5 | 54.6 ± 0.5
CCC1=CCCSC1N | C=C/C(=C/N)CC.C=S | 41.1 ± 0.6 | 44.9 ± 0.7
C=C(C)C1=CC(F)OCN1C | C=C(C)C(/C=C/F)=N\C.C=O | 33.0 ± 0.8 | 44.6 ± 0.8